Isomers, calculated energies in kcal/mol (gas phase, no zero-point energy; best shapes found; ±0.6 kcal/mol)

C[C@H]1CC(C)(C)[C@@](C)(O)N1 < C/C=C\C(C)(C)C(C)(N)O < [CH2-]C([NH3+])(O)C(C)(C)/C=C\C
0.0, 17.1, 84.6

CCC1(C)NC=C1C < C=C1CNC1(C)CC < C[C@]12CCC[C@@H]1CN2 < CC[C@]1(C)N2C[C@@]21C
0.0, 1.6, 13.1, 13.9

NC1=C(S)C=CCC1 < N=C1CCC=CC1S < CC/C=C\C(S)C#N < N=CCC/C=C\C=S
0.0, 3.4, 12.8, 23.8

CC1CNC(=S)S1 < S=C1CC(S)CN1 < SC1=NCC(S)C1 < C=CCNC(=S)S < SC1(S)CC=CN1 < S[C@]12C[C@H](CN1)S2 < C=C(S)NCC=S < [S-][C@]12C[C@H](C[NH2+]1)S2
0.0, 4.4, 14.4, 22.6, 24.4, 32.0, 40.3, 44.2